Easiest reactions found, calculated (gas phase, no zero-point energy; relative to separate molecules; products apart, ions in contact; machine-learned potential)

reaction, barrier, reaction energy (kJ/mol)
C=CN(C)C(=S)NO -> C/C=[N+](C)\C([S-])=N\O | 128 ± 2 | 35 ± 2
C=CN(C)C(=S)NO -> C=CN(C)/C(S)=N\O | 166 ± 2 | 38 ± 2
C=CN(C)C(=S)NO -> C=C[NH+](C)/C([S-])=N/O | 171 ± 2 | 83 ± 2
C=CN(C)C(=S)NO -> C/C=[N+](C)/C([S-])=N/O | 215 ± 2 | 40 ± 2
B/C(F)=N\C.OC1=NCC=C1 -> C=N[C@H](F)B[C@@H]1CN=C(O)C1 | 74 ± 3 | -103 ± 3
C1[SiH2]S1.CO/C=C/CS -> CSC[SiH2]O/C=C/CS | 193 ± 3 | -178 ± 3
C1[SiH2]S1.CO/C=C/CS -> CO[C@H](CCS)[C@H]1[SiH2]S1 | 327 ± 3 | -90 ± 3
CC12CC=C(CO1)N2 -> C=CC(=C)NC(C)=O | 75 ± 2 | -262 ± 2
CC12CC=C(CO1)N2 -> CC1=NC(CO)=CC1 | 91 ± 2 | -247 ± 2
O=C(F)C1=C(OBr)C1 -> C=C(C#[O+])C(=O)F.[Br-] | 57 ± 9 | -71 ± 9
N=CCC(N)=O.OC1=CCS[C]1 -> N=CCC(=N)OC1SCC=C1O | 56 ± 4 | -139 ± 4
C/C=C1\[C@H]2S[C@H](F)O[C@@]12C -> CCC1=C(C)C1SC(=O)F | 222 ± 3 | -37 ± 3
C/C=C1\[C@H]2S[C@H](F)O[C@@]12C -> C=C1OC(F)SC=C1CC | 331 ± 3 | -93 ± 3
CN1CCC1(N)O -> CNCCC(N)=O | 144 ± 2 | -102 ± 2
CN1CCC1(N)O -> CN1CCC1=O.N | 167 ± 2 | -23 ± 2
CN1CCC1(N)O -> CN1CCC1=N.O | 177 ± 2 | 32 ± 2
CN1CCC1(N)O -> CNCCC(=N)O | 201 ± 2 | -51 ± 2
CN1CCC1(N)O -> CN1CC=C1N.O | 202 ± 2 | 103 ± 2
CN1CCC1(N)O -> CCN(C)C(N)=O | 232 ± 2 | -131 ± 2
CN1CCC1(N)O -> C/N=C(/N)O.C=C | 266 ± 2 | 30 ± 2